Retro-[2+2] cycloaddition, calculated reaction energy (electronic energies, gas phase; products apart; closed-shell steps only; machine-learned potential, ±0.6 kcal/mol)

reaction energy in kcal/mol
N/C=C1/COC1=O>>C=O.NC=C=C=O  +40.3
CC1CCC1(CO)CO>>C=C(CO)CO.C=CC  +22.6
N#CCC1CN=N1>>C=CCC#N.N#N  -57.9
C[C@@](N)(F)[C@@]1(S)CC=N1>>C#N.C=C(S)C(C)(N)F  +1.4
CN1CC1CN1CCO1>>C=NCC1CN1C.C=O  -23.6
FCC#CC1NCO1>>C=O.N=CC#CCF  +0.2
FCC#CC1NCO1>>C=N.O=CC#CCF  +0.6
C[C@@]1(N)PO[C@H]1N>>C/C(N)=C\N.O=P  +24.8
C=C1ON[C@@H]2O[C@H](C)[C@]12N>>C=C1ONC=C1N.CC=O  +7.3
C[C@@H](O)N1CO[C@@H]1C=O>>C=NC(C)O.O=CC=O  +3.5